Loss of hydrogen bromide: 12 computed examples (electronic energies, gas phase; products apart; closed-shell steps only; ±0.6 kcal/mol)

barrier, reaction energy in kcal/mol
C[C@]1(F)CCCC[C@@]1(Br)CBr | Br.CC1(F)CCCC=C1CBr | 55.3 | 18.9
CC1(C)SCC1(Cl)Br | Br.CC1(C)SC=C1Cl | 53.3 | 17.6
C=C(O)C(/C=C(\N)Br)NP | Br.C=C(O)C(C=C=N)NP | 41.5 | 23.4
ClC1(Br)C=CC1 | Br.ClC1=CC=C1 | 60.3 | 53.4
CC(=O)CC(C)(Br)C(=N)Cl | Br.C=C(CC(C)=O)C(=N)Cl | 56.7 | 18.2
C=C=CC(O)CBr | Br.C=C=CCC=O | 49.5 | 11.4
C=C=CC(O)CBr | Br.C=C=CC(=C)O | 62.4 | 12.6
CC(N(C)CO)C(C)(C)Br | Br.CC(C)=C(C)N(C)CO | 47.5 | 17.5
CC(C)C(C)(C)C(=O)Br | Br.CC1(C)C(=O)C1(C)C | 68.4 | 48.3
C=C(Br)N(C)CBr | Br.C#CN(C)CBr | 43.8 | 37.5
CS[C@](C)(Br)[C@H](C)Cl | Br.C=C(SC)C(C)Cl | 33.0 | 19.3
CC1=N[C@H](O)[C@@H](Br)C1=N | Br.CC1=NC(O)=CC1=N | 64.3 | 14.3